Calculated reactions (gas phase, electronic energies; closed-shell steps only)

Reactant: CC(C)OC(=O)CCF
Product: C=CC.O=C(O)CCF
Barrier: 51.7 ± 0.6 kcal/mol

Reactant: CC(C)OC(=O)CCF
Product: C=CC(=O)OC(C)C.F
Barrier: 59.4 ± 0.6 kcal/mol

Reactant: CC(C)OC(=O)CCF
Product: CC(C)O/C(O)=C/CF
Barrier: 74.9 ± 0.6 kcal/mol

Reactant: CC(C)OC(=O)CCF
Product: CC(C)O.O=C=CCF
Barrier: 76.1 ± 0.6 kcal/mol

Reactant: COC(=O)CC(=O)OC(C)CSC
Product: C/C=C/SC.COC(=O)CC(=O)O
Barrier: 51.2 ± 0.9 kcal/mol

Reactant: CC(=O)OC(C)CC(F)(F)F
Product: C/C=C/C(F)(F)F.CC(=O)O
Barrier: 48.4 ± 0.8 kcal/mol

Reactant: CC(=O)OC(C)CC(F)(F)F
Product: C=CCC(F)(F)F.CC(=O)O
Barrier: 54.4 ± 0.8 kcal/mol

Reactant: CC(=O)OC(C)CC(F)(F)F
Product: C=C(O)OC(C)CC(F)(F)F
Barrier: 74.6 ± 0.8 kcal/mol

Reactant: CC(=O)OC(C)CC(F)(F)F
Product: CC(=O)OC(C)C=C(F)F.F
Barrier: 75.5 ± 0.8 kcal/mol

Reactant: CC(=O)OC(C)CC(F)(F)F
Product: C=C=O.CC(O)CC(F)(F)F
Barrier: 77.9 ± 0.8 kcal/mol

Reactant: CC(=O)OC(C)CC(F)(F)F
Product: CC(=O)CC(F)(F)F.CC=O
Barrier: 93.5 ± 0.8 kcal/mol

Reactant: CC(=O)OC(C)Cc1cccs1
Product: C/C=C\c1cccs1.CC(=O)O
Barrier: 51.0 ± 0.8 kcal/mol

Reactant: CC(=O)OC(C)Cc1cccs1
Product: C=CCc1cccs1.CC(=O)O
Barrier: 52.5 ± 0.8 kcal/mol

Reactant: CC(=O)OC(C)Cc1cccs1
Product: C[C@H]1C=C2SC=C[C@@H]2[C@](C)(O)O1
Barrier: 65.2 ± 0.8 kcal/mol

Reactant: CC(=O)OC(C)Cc1cccs1
Product: C=C1CC=CS1.C=COC(C)=O
Barrier: 71.3 ± 0.9 kcal/mol

Reactant: CC(=O)OC(C)Cc1cccs1
Product: C[C@H]1C=C2SC=C[C@H]2[C@](C)(O)O1
Barrier: 89.0 ± 0.9 kcal/mol

Reactant: CC(=O)OC(C)Cc1cccs1
Product: CC(=O)OC(C)C=C=C/C=C\S
Barrier: 97.8 ± 0.8 kcal/mol

Reactant: CC(=O)OC(C)Cc1cccs1
Product: C=C=CC(=S)CC(C)OC(C)=O
Barrier: 107.6 ± 0.8 kcal/mol

Reactant: CC#CCC(=O)OC(C)C
Product: C=CC.CC#CCC(=O)O
Barrier: 51.5 ± 0.4 kcal/mol

Reactant: CC#CCC(=O)OC(C)C
Product: CC#CC=C=O.CC(C)O
Barrier: 71.9 ± 0.4 kcal/mol

Reactant: CC#CCC(=O)OC(C)C
Product: Cc1ccc(OC(C)C)o1
Barrier: 75.5 ± 0.4 kcal/mol

Reactant: CC#CCC(=O)OC(C)C
Product: CC1=C=CC(OC(C)C)O1
Barrier: 84.5 ± 0.4 kcal/mol

Reactant: COC(=O)CC(=O)OC(C)C[N+](=O)[O-]
Product: C=C(C)OC(=O)CC(=O)OC.O=NO
Barrier: 56.4 ± 1.0 kcal/mol

Reactant: COC(=O)CC(=O)OC(C)C[N+](=O)[O-]
Product: COC(=O)CC(=O)OC(C)CON=O
Barrier: 66.9 ± 1.0 kcal/mol

Reactant: COC(=O)CC(=O)OC(C)C[N+](=O)[O-]
Product: COC(=O)CC(=O)OC(C)/C=[N+](\[O-])O
Barrier: 67.9 ± 1.0 kcal/mol

Reactant: COC(=O)CC(=O)OC(C)C[N+](=O)[O-]
Product: COC(=O)CC(=O)OC(C)/C=[N+](/[O-])O
Barrier: 69.8 ± 1.0 kcal/mol